Easiest reactions found, calculated (electronic energies, gas phase; from a machine-learned potential)

From CNCC#CC=S

| product | reaction energy (kJ/mol) | barrier (kJ/mol) | kind |
|---|---|---|---|
| C[NH2+]CC#C[C-]=S | 197 ± 9 | 227 ± 2 | [1,5] hydrogen shift |